Computed reactions and barriers (gas phase, no zero-point energy; relative to the pair in contact; products in contact; from a machine-learned potential, ±3 kJ/mol)

reactant: COC[CH:1](C)[Cl:2].N#C[CH2-:3]
product: COC[CH:1](C)[CH2:3]C#N.[Cl-:2]
bonds: broken C1–Cl2; formed C1–C3
reaction energy: -220 kJ/mol
barrier: 55 kJ/mol

reactant: COC[CH:2]([CH3:1])[Cl:3].N#C[CH2-:4]
product: COC[CH:2]=[CH2:1].N#C[CH3:4].[Cl-:3]
bonds: broken C1–H5, C2–Cl3; formed H5–C4
reaction energy: -115 kJ/mol
barrier: 85 kJ/mol

reactant: COC[CH:1](C)Cl.N#C[CH2-:2]
product: COC[C-:1](C)Cl.N#C[CH3:2]
bonds: broken C1–H3; formed H3–C2
reaction energy: +64 kJ/mol
barrier: 89 kJ/mol

reactant: CO[CH2:3][CH:1](C)[Cl:2].N#C[CH2-:4]
product: CO/[CH:3]=[CH:1]/C.N#C[CH3:4].[Cl-:2]
bonds: broken C1–Cl2, C3–H5; formed H5–C4
reaction energy: -165 kJ/mol
barrier: 103 kJ/mol

reactant: CC(Cl)CO[CH3:1].N#C[CH2-:2]
product: CC(Cl)CO[CH2-:1].N#C[CH3:2]
bonds: broken C1–H3; formed H3–C2
reaction energy: +126 kJ/mol
barrier: 129 kJ/mol

reactant: CC(Cl)C[O:1][CH3:2].N#C[CH2-:3]
product: CC(Cl)C[O-:1].N#C[CH2:3][CH3:2]
bonds: broken O1–C2; formed C2–C3
reaction energy: -72 kJ/mol
barrier: 270 kJ/mol

reactant: C[CH:1](C)[Cl:2].N#C[CH2-:3]
product: C[CH:1](C)[CH2:3]C#N.[Cl-:2]
bonds: broken C1–Cl2; formed C1–C3
reaction energy: -202 kJ/mol
barrier: 53 kJ/mol

reactant: C[CH:1](C)[Cl:2].[CH2-]C#[N:3]
product: C=C=[N:3][CH:1](C)C.[Cl-:2]
bonds: broken C1–Cl2; formed C1–N3
reaction energy: -66 kJ/mol
barrier: 77 kJ/mol

reactant: C[CH:2]([CH3:1])[Cl:3].N#C[CH2-:4]
product: C[CH:2]=[CH2:1].N#C[CH3:4].[Cl-:3]
bonds: broken C1–H5, C2–Cl3; formed H5–C4
reaction energy: -128 kJ/mol
barrier: 79 kJ/mol

reactant: C[CH:1](C)Cl.N#C[CH2-:2]
product: C[C-:1](C)Cl.N#C[CH3:2]
bonds: broken C1–H3; formed H3–C2
reaction energy: +83 kJ/mol
barrier: 95 kJ/mol